Computed activation energies (electronic energies, gas phase)

reaction, barrier (kJ/mol)
CN(OCCP)C(C)(Cl)Br>>Br.C=C(Cl)N(C)OCCP  114 ± 3
CN(OCCP)C(C)(Cl)Br>>C=NC(C)(Cl)Br.OCCP  258 ± 3
CN(OCCP)C(C)(Cl)Br>>C/N=C(/C)Cl.PCCOBr  283 ± 9
COC1=CCC1(S)Br>>Br.COC1=CCC1=S  149 ± 3
COC1=CCC1(S)Br>>C=C/C(OC)=C(\S)Br  160 ± 2
COC1=CCC1(S)Br>>CO[C@@]12CC[C@]1(Br)S2  199 ± 2
COC1=CCC1(S)Br>>COC1=C(Br)CC1S  239 ± 3
COC1=CCC1(S)Br>>C/C=C(/OC)C(=S)Br  288 ± 2